[R]CC(=O)C[O-] ([1,3] hydrogen shift): computed barriers for 6 substituents R (gas phase, no zero-point energy; closed-shell steps only; lowest routes found; from a machine-learned potential)

R = methyl: CCC(=O)C[O-] → CC/C(O)=C\[O-]

| R | barrier (kcal/mol) | reaction energy (kcal/mol) |
|---|---|---|
| H | 56.2 ± 2.0 | 3.5 ± 0.2 |
| methyl | 56.4 ± 2.0 | 3.2 ± 0.2 |
| fluoromethyl | 56.7 ± 2.1 | 3.6 ± 0.5 |
| difluoromethyl | 57.1 ± 2.1 | 1.2 ± 0.6 |
| methoxymethyl | 57.6 ± 2.0 | 3.0 ± 0.3 |
| methoxy | 60.2 ± 0.3 | -3.8 ± 0.3 |